Calculated reactions (gas phase, electronic energies; closed-shell steps only; machine-learned potential)

Start: COC(=O)C1(F)CCC1=N

| product | barrier (eV) |
|---|---|
| CO/C(O)=C(\F)CC=C=N | 2.99 ± 0.03 |
| COC(=O)C1=CCC1=N.F | 3.12 ± 0.03 |
| COC(=O)C(F)CCC#N | 3.31 ± 0.03 |
| CCC(F)(C#N)C(=O)OC | 3.75 ± 0.03 |

Start: CCC(CO)Cc1cccs1

| product | barrier (eV) |
|---|---|
| CC[C@@H]1CO[C@]2(CC=CS2)C1 | 2.77 ± 0.03 |
| C=O.CCCCc1cccs1 | 4.06 ± 0.03 |

Start: OCC(Br)CC1CC1

| product | barrier (eV) |
|---|---|
| Br.OC/C=C/C1CC1 | 2.26 ± 0.02 |
| Br.O/C=C/CC1CC1 | 2.56 ± 0.02 |
| C=CCCC(Br)CO | 3.13 ± 0.09 |
| C=C(Br)CC1CC1.O | 3.25 ± 0.02 |
| CC/C=C\C(Br)CO | 3.82 ± 0.09 |
| BrCCC1CC1.C=O | 4.21 ± 0.02 |

Start: O=C(O)CC(CO)CC(F)(F)F

| product | barrier (eV) |
|---|---|
| OC1(O)CC(CC(F)(F)F)CO1 | 1.90 ± 0.04 |
| O.O=C1CC(CC(F)(F)F)CO1 | 2.10 ± 0.04 |
| F.O=C(O)CC(C=C(F)F)CO | 3.22 ± 0.04 |
| CC(CO)CC(F)(F)F.O=C=O | 3.39 ± 0.04 |
| OCC(C=C(O)O)CC(F)(F)F | 3.42 ± 0.04 |
| O.O=C=CC(CO)CC(F)(F)F | 3.51 ± 0.04 |
| C=O.O=C(O)CCCC(F)(F)F | 4.20 ± 0.04 |